Isomers by computed energy, kcal/mol (electronic energies, gas phase; best shapes found; machine-learned potential, ±0.5 kcal/mol)

| isomer | energy |
|---|---|
| C=C1CCO[SiH2]C1 | 0 |
| C=C(C)/C=C\[SiH2]O | 7 |
| C[C@]12C[SiH2]O[C@H]1C2 | 11 |
| C=C(C)CC[SiH]=O | 17 |
| C=C(C)CC1O[SiH2]1 | 40 |

---

| isomer | energy |
|---|---|
| CC(CBr)N=C=O | 0 |
| O=C1CC(CBr)N1 | 8 |
| OC1=NC(CBr)C1 | 24 |
| OC1=CC(CBr)N1 | 39 |
| C=C([O-])/[NH+]=C\CBr | 53 |